Addition, calculated (gas phase, no zero-point energy; relative to separate molecules; machine-learned potential)

(barrier, reaction energy; kcal/mol)
- C#CN=N.Cc1cncs1 → CC1=[S+]C(C=C=N[NH-])N=C1: 26.4 ± 0.7, +15.7 ± 2.1
- CN(C)/C=C/[N+](=O)[O-].FB(F)F → CN(C)/C=C(/[N+](=O)O)[B-](F)(F)F: 52.9 ± 0.8, +2.8 ± 0.9
- C=C[N+](=O)[O-].P → C=CN(O)OP: 35.6 ± 2.0, -8.4 ± 0.4
- O=[N+]([O-])/C=C\[N+](=O)[O-].S → O=[N+]([O-])/C=C\N(O)OS: 37.1 ± 0.6, +7.7 ± 0.6
- Br.O=[N+]([O-])/C=C\Cl → [O-]/[N+](O)=C/C(Cl)Br: 17.0 ± 0.5, -8.8 ± 0.5
- CC(=C=N)NN.CC1=C(Br)[SiH2]1 → C/C(=N/N)C(=N)[C@@]1(C)[SiH2][C@@H]1Br: 20.8 ± 0.8, -48.7 ± 0.8